Loss of methanethiol: 4 computed examples (gas phase, no zero-point energy; products apart; closed-shell steps only; ±0.6 kcal/mol)

(reaction energy; kcal/mol)
CSC(C)(N)N(C=O)CN | CC(=N)N(C=O)CN.CS | 7.1
CCOCCCC(=O)SC | CCOCCC=C=O.CS | 36.7
CSCCCCNN | C=CCCNN.CS | 23.0
C/N=C/C(C)(C)SC | CN=C=C(C)C.CS | 32.5